Computed barriers and reaction energies (electronic energies, gas phase; products apart; ±0.6 kcal/mol)

CC(=S)[CH2:1][C:2](C)(F)[Br:3] → CC(=S)/[CH:1]=[C:2](/C)F.[BrH:3] (loss of hydrogen bromide): broken C1–H4, C2–Br3; formed Br3–H4; activation energy 48 kcal/mol, energy change 15 kcal/mol

CC(=S)[CH2:1][C:2](C)(F)[Br:3] → CC(=S)/[CH:1]=[C:2](\C)F.[BrH:3] (loss of hydrogen bromide): broken C1–H4, C2–Br3; formed Br3–H4; activation energy 48 kcal/mol, energy change 17 kcal/mol

CC(=S)C[C:1](F)([CH3:2])[Br:3] → CC(=S)C[C:1](F)=[CH2:2].[BrH:3] (loss of hydrogen bromide): broken C1–Br3, C2–H4; formed Br3–H4; activation energy 50 kcal/mol, energy change 22 kcal/mol

CC(=[S:1])[CH2:2][C:3](F)(Br)[CH3:4] → CC([SH:1])=[CH2:2].F[C:3](Br)=[CH2:4] (fragmentation): broken C2–C3, C4–H5; formed S1–H5; activation energy 60 kcal/mol, energy change 35 kcal/mol

CC(=S)[CH2:1][C:2](C)(Br)[F:3] → CC(=S)/[CH:1]=[C:2](/C)Br.[FH:3] (loss of hydrogen fluoride): broken C1–H4, C2–F3; formed F3–H4; activation energy 63 kcal/mol, energy change 13 kcal/mol

CC(=S)C[C:1](Br)([CH3:2])[F:3] → CC(=S)C[C:1](Br)=[CH2:2].[FH:3] (loss of hydrogen fluoride): broken C1–F3, C2–H4; formed F3–H4; activation energy 66 kcal/mol, energy change 16 kcal/mol